Calculated barriers for different R in [R]CC(=O)F with cyanide (hydrogen transfer between molecules) (electronic energies, gas phase; relative to the pair in contact; products in contact; lowest routes found)

R = methylthio: CSCC(=O)F.[C-]#N → C#N.CS/C=C(\[O-])F

| R | barrier (eV) | reaction energy (eV) |
|---|---|---|
| 4-cyanophenyl | 0.22 ± 0.04 | -0.46 ± 0.04 |
| methoxymethyl | 0.31 ± 0.03 | -0.25 ± 0.03 |
| methylthio | 0.35 ± 0.02 | 0.05 ± 0.02 |
| H | 0.50 ± 0.02 | 0.13 ± 0.02 |
| fluoro | 0.50 ± 0.02 | 0.13 ± 0.02 |
| ethyl | 0.50 ± 0.02 | 0.34 ± 0.02 |
| methyl | 0.52 ± 0.02 | 0.37 ± 0.02 |
| isopropyl | 0.60 ± 0.03 | 0.43 ± 0.03 |
| amino | 0.61 ± 0.02 | 0.48 ± 0.02 |
| 2-oxopropyl | 0.68 ± 0.03 | 0.50 ± 0.03 |